Calculated reaction energies (electronic energies, gas phase; ±0.8 kcal/mol)

reactant: C=[C:1]=C1C(C)(C)N[N:3]([CH2:4]C)[S:2]1
product: C=[CH:1]C(C(C)(C)N/[N:3]=[CH:4]/C)=[S:2]
bonds: broken S2-N3, C4-H5; formed C1-H5
reaction energy: -15.1 kcal/mol

reactant: C=[C:1]=C1C(C)(C)[NH:4][N:3](CC)[S:2]1
product: C=[CH:1]C(C(C)(C)/[N:4]=[N:3]/CC)=[S:2]
bonds: broken S2-N3, N4-H5; formed C1-H5
reaction energy: -12.3 kcal/mol

reactant: C=C=C1SN(CC)[NH:1][C:2]1(C)[CH3:3]
product: C=C=C(SN(CC)[NH2:1])[C:2](C)=[CH2:3]
bonds: broken N1-C2, C3-H4; formed N1-H4
reaction energy: 16.6 kcal/mol

reactant: C=C=C1S[N:1]([CH2:2]C)[NH:3]C1(C)C
product: C=C=C(S/[N:1]=[CH:2]/C)C(C)(C)[NH2:3]
bonds: broken N1-N3, C2-H4; formed N3-H4
reaction energy: -12.3 kcal/mol

reactant: C=C=C1C(C)(C)[NH:4][N:2]([CH2:3]C)[S:1]1
product: C=C=C(C(C)(C)[NH:4]/[N:2]=[CH:3]/C)[SH:1]
bonds: broken S1-N2, C3-H5, N4-H6; formed S1-H6, N4-H5
reaction energy: -0.2 kcal/mol